Easiest reactions found, calculated (electronic energies, gas phase; products apart; closed-shell steps only; ±3 kJ/mol)

Start: C=C[C@H](C#CC)C[C@H](C#CC)C=C

| product | barrier (kJ/mol) | reaction energy (kJ/mol) |
|---|---|---|
| C=CC(C#CC)CC1=CCC(C)=C1 | 291 | -148 |

Start: C=CCCC(C=C)P(C)C

| product | barrier (kJ/mol) | reaction energy (kJ/mol) |
|---|---|---|
| C=CCC/C=C/C.C=PC | 199 | 119 |
| C=CCC/C=C\C.C=PC | 217 | 125 |
| C=CC.C=CC(=C)P(C)C | 224 | 82 |
| C=CC1(P(C)C)CCCC1 | 400 | -69 |
| C=C[C@H]1CC[C@@H](P(C)C)C1 | 416 | -71 |
| C=CC1CCCCCP1C | 418 | -64 |
| CP(C)C1CCC=CCC1 | 430 | -73 |